Calculated reactions, lowest barriers found (electronic energies, gas phase; products apart; closed-shell steps only; ±0.6 kcal/mol)

CO/C=C(\O)N=C=N

| product | barrier (kcal/mol) | reaction energy (kcal/mol) |
|---|---|---|
| COC=C=O.N#CN | 47.6 | 23.6 |
| COC/C(O)=N\C#N | 47.8 | -13.9 |
| COC=C=NC#N.O | 52.4 | 30.4 |
| COC=C=O.N=C=N | 59.4 | 27.1 |

* * *

ON[C@@H]1C[C@H](O)CO1

| product | barrier (kcal/mol) | reaction energy (kcal/mol) |
|---|---|---|
| OCC(O)C/C=N/O | 53.6 | -1.4 |
| OCC(O)C/C=N\O | 58.3 | 0.8 |
| N=C1CC(O)CO1.O | 69.2 | -33.4 |
| O.ONC1C=CCO1 | 74.2 | 15.0 |
| N[C@@]1(O)C[C@H](O)CO1 | 75.3 | -44.0 |
| O[C@H]1CN[C@@H](O)OC1 | 76.8 | -36.3 |
| O.ONC1CC=CO1 | 79.1 | 12.1 |
| CC(NO)OCC=O | 90.3 | 12.2 |
| C=C(O)CC(O)NO | 97.1 | 4.2 |